Lowest calculated barriers found (gas phase, no zero-point energy; reactants and products apart; closed-shell steps only)

CC[C@@](C)(C#N)[C@H](C)O

| product | reaction energy (eV) | barrier (eV) |
|---|---|---|
| CC=O.CCC(C)=C=N | 1.78 ± 0.03 | 2.25 ± 0.03 |
| C=CC(C)(C#N)CC.O | 0.66 ± 0.03 | 3.13 ± 0.03 |
| CC[C@@]1(C)C(=N)O[C@H]1C | 0.48 ± 0.03 | 3.40 ± 0.03 |
| CC=O.CCC(C)C#N | 0.61 ± 0.03 | 3.99 ± 0.03 |
| C[C@H](O)[C@]1(C)[C]NCC1 | 1.72 ± 0.03 | 4.03 ± 0.03 |
| C[C@H](O)[C@@]1(C)CCC1=N | 0.90 ± 0.03 | 4.54 ± 0.03 |

---

COP(SCF)C(N)S

| product | reaction energy (eV) | barrier (eV) |
|---|---|---|
| COP(SCF)C([NH3+])[S-] | 0.72 ± 0.03 | 1.38 ± 0.03 |
| COP(S)C(N)SCF | 0.01 ± 0.03 | 1.42 ± 0.03 |
| COP(C=N)SCF.S | 0.96 ± 0.03 | 1.93 ± 0.03 |
| CNC(S)P(O)SCF | -0.22 ± 0.03 | 2.79 ± 0.03 |

---

O=C(F)OC(O)(Br)Br

| product | reaction energy (eV) | barrier (eV) |
|---|---|---|
| O=C(Br)Br.O=C(O)F | -0.28 ± 0.02 | 0.60 ± 0.03 |
| O=C(F)Br.O=C(O)Br | -0.14 ± 0.02 | 1.43 ± 0.03 |
| Br.O=C(F)OC(=O)Br | 0.01 ± 0.03 | 1.54 ± 0.02 |

---

CC1(C)N[C@@H]2C[C@]2(C)S1

| product | reaction energy (eV) | barrier (eV) |
|---|---|---|
| CC(C)=N[C@@H]1C[C@]1(C)S | 0.38 ± 0.03 | 1.53 ± 0.03 |
| CC(C)=[S+][C-](C)CC=N | 1.66 ± 0.03 | 2.24 ± 0.03 |
| CC1CC=NC(C)(C)S1 | -0.71 ± 0.03 | 3.44 ± 0.03 |
| C.CC1=N[C@@H]2C[C@]2(C)S1 | 0.10 ± 0.03 | 4.12 ± 0.03 |
| C[C@H]1CS[C@@]2(C)C[C@H]2N1 | 0.12 ± 0.03 | 4.15 ± 0.03 |

---

C=C1OC=CC1N

| product | reaction energy (eV) | barrier (eV) |
|---|---|---|
| C[C@@]12N[C@@H]1C=CO2 | 0.29 ± 0.02 | 2.98 ± 0.02 |
| C=CO/C=C\C=N | 0.58 ± 0.02 | 3.09 ± 0.02 |
| C=C1OC=[C-]C1[NH3+] | 2.89 ± 0.02 | 3.19 ± 0.02 |
| C=C(N)/C=C\C=O | -0.16 ± 0.02 | 3.29 ± 0.02 |
| C=C/C(N)=C\C=O | -0.33 ± 0.02 | 3.47 ± 0.03 |
| C=C=C(N)CC=O | 0.57 ± 0.02 | 3.67 ± 0.02 |
| C=C1OC[C@@H]2N[C@H]12 | 0.46 ± 0.02 | 3.71 ± 0.02 |
| C=COC(=C)C=N | 0.55 ± 0.02 | 3.77 ± 0.02 |

---

CC(F)C(=O)Br.CC(F)ON

| product | reaction energy (eV) | barrier (eV) |
|---|---|---|
| C[C@H](F)ON[C@@](O)(Br)[C@@H](C)F | -0.51 ± 0.03 | 1.41 ± 0.03 |

---

C[C@@]1(C=O)C[C@@H](CO)O1

| product | reaction energy (eV) | barrier (eV) |
|---|---|---|
| C=C(C)C=O.O=CCO | 0.27 ± 0.02 | 2.42 ± 0.09 |
| C=CCO.CC(=O)C=O | 0.52 ± 0.02 | 2.49 ± 0.02 |
| CC1(CC(=O)CO)CO1 | -0.03 ± 0.02 | 3.16 ± 0.02 |
| C[C@@]1(C=O)CC[C@@H](O)O1 | -0.99 ± 0.02 | 4.23 ± 0.02 |
| C=O.CC1(C=O)CCO1 | 1.08 ± 0.02 | 4.26 ± 0.02 |

---

C/N=C(\Cl)[C@@H](CN)[C@@H](C)F

| product | reaction energy (eV) | barrier (eV) |
|---|---|---|
| C=CC(CN)/C(Cl)=N/C.F | 0.77 ± 0.03 | 2.77 ± 0.03 |
| C=CF.CN/C(Cl)=C\CN | 1.62 ± 0.03 | 2.80 ± 0.03 |
| CN/C(Cl)=C(/CN)C(C)F | 0.48 ± 0.03 | 2.90 ± 0.03 |
| CN/C(Cl)=C(\CN)C(C)F | 0.37 ± 0.03 | 3.06 ± 0.03 |